Computed reactions, easiest found (gas phase, electronic energies; reactants and products apart; closed-shell steps only; from a machine-learned potential)

reaction, reaction energy, barrier (kJ/mol)
C/C(Br)=C1/NC1=S >> Br.CC#CN=C=S  -27 ± 2  214 ± 2
C/C(Br)=C1/NC1=S >> C=C(Br)C1=C(S)N1  117 ± 2  215 ± 2
ClC[C@]1(Cl)[C@@H]2SN21 >> S=C/N=C(\Cl)CCl  -162 ± 2  126 ± 9
O=NCC(F)OC(=O)Cl >> O=C(O)Cl.O=N/C=C/F  68 ± 3  187 ± 3
O=NCC(F)OC(=O)Cl >> O=C(O)Cl.O=N/C=C\F  79 ± 3  199 ± 3
O=NCC(F)OC(=O)Cl >> C=NOC(=O)Cl.O=CF  -25 ± 3  255 ± 3
O=NCC(F)OC(=O)Cl >> F.O=N/C=C/OC(=O)Cl  67 ± 3  256 ± 3
O=NCC(F)OC(=O)Cl >> O=C(F)Cl.O=CCN=O  80 ± 3  258 ± 3
O=NCC(F)OC(=O)Cl >> O=C(Cl)OC(F)/C=N/O  -51 ± 3  260 ± 3
O=NCC(F)OC(=O)Cl >> O=NCC(=O)F.O[C]Cl  240 ± 3  415 ± 3
B1CCCC1 >> BCCC=C  111 ± 1  172 ± 2
B1CCCC1 >> B=CCCC  168 ± 1  241 ± 1
B1CCCC1 >> C=BCCC  111 ± 1  292 ± 2
B1CCCC1 >> C=CCBC  58 ± 1  349 ± 8
CC/C=C/C=N.NC1SC=C1Br >> CC[C@H]1C=CN[C@@H]2S[C@H](N)[C@]12Br  -166 ± 4  96 ± 4
CC/C=C/C=N.NC1SC=C1Br >> CC[C@H]1C=CN[C@]2(Br)[C@@H](N)S[C@H]12  -175 ± 4  121 ± 4
CC/C=C/C=N.NC1SC=C1Br >> C/C=C\[C@H](C=N)[C@@]1(Br)CS[C@H]1N  -92 ± 4  142 ± 4
C=NCC(CC)(OC)C(C)C >> C=N/C=C(\CC)C(C)C.CO  43 ± 3  253 ± 3
C=NCC(CC)(OC)C(C)C >> C=NCC(CC)=C(C)C.CO  62 ± 3  316 ± 3
C=NCC(CC)(OC)C(C)C >> C=NCC(CC)C(C)C.C=O  47 ± 3  366 ± 9
C=NCC(CC)(OC)C(C)C >> C=N/C=C(\CC)OC.CCC  53 ± 3  436 ± 3